Easiest reactions found, calculated (gas phase, no zero-point energy; products apart; closed-shell steps only; machine-learned potential)

product, reaction energy, barrier (kcal/mol)

# C[C@H]1C[C@](F)(Cl)O1
CC1C=C(F)O1.Cl	30.1 ± 0.5	44.9 ± 0.5
C=CC.O=C(F)Cl	5.3 ± 0.5	50.0 ± 0.5
CC(Cl)CC(=O)F	-26.0 ± 0.5	53.9 ± 0.5
CC1C=C(Cl)O1.F	27.8 ± 0.5	60.5 ± 0.5
C=C(F)Cl.CC=O	20.0 ± 0.5	71.1 ± 0.5

---

# C=C[C@H](C)C1([Si@@H](O)CS)CC1
C[C@H]1CCSC[Si@H](O)C12CC2	-17.5 ± 0.8	57.8 ± 0.8
C=CC(C)C1CC1.O=[SiH]CS	44.4 ± 0.8	62.5 ± 0.8
C=C[C@H](C)[C@@H](C=C)[Si@@H](O)CS	-2.7 ± 0.8	66.5 ± 2.1
C/C=C\C.O[SiH](CS)C1=CC1	44.0 ± 0.8	68.2 ± 0.8
C[C@H]1CCO[Si@@H](CS)C12CC2	-8.3 ± 0.8	68.2 ± 0.8
C=C[C@H](C)C1([Si@@](C)(O)S)CC1	-31.1 ± 0.8	68.5 ± 0.8
C=CC(C)C1([SiH2]O)CC1.C=S	36.2 ± 0.8	77.0 ± 0.8
C[C@H]1CC[C@H](S)[Si@H](O)C12CC2	-21.3 ± 0.8	91.7 ± 0.8
C[C@H]1CC[C@H]2C[C@]21[Si@@H](O)CS	-15.8 ± 0.8	103.1 ± 0.8